Computed reactions, easiest found (electronic energies, gas phase; reactants and products apart; closed-shell steps only)

reaction, reaction energy, barrier (kcal/mol)
CC(C=O)C[SiH3]>>CC1CO[SiH2]C1,-35.4 ± 0.4,46.1 ± 0.4
CC(C=O)C[SiH3]>>C/C(=C\O)C[SiH3],6.8 ± 0.4,72.8 ± 0.4
CC(C=O)C[SiH3]>>C=CC.[C-]#[O+].[SiH4],30.6 ± 0.4,74.6 ± 0.4
CC(C=O)C[SiH3]>>C=O.CC1C[SiH2]1,40.6 ± 0.4,85.5 ± 2.0
Nc1ccc(CC(=O)CCO)cc1>>C=C(O)Cc1ccc(N)cc1.C=O,32.3 ± 0.9,41.2 ± 0.9
Nc1ccc(CC(=O)CCO)cc1>>N=C1C=CC(CC(=O)CCO)=CC1,31.0 ± 0.9,84.5 ± 0.9
Nc1ccc(CC(=O)CCO)cc1>>C=O.CC(=O)Cc1ccc(N)cc1,20.9 ± 0.9,94.0 ± 0.9
CC(N)CC1CC1>>C=CCCC(C)N,-4.6 ± 0.5,71.8 ± 2.1
CC(N)CC1CC1>>C/C=C/CC(C)N,-6.9 ± 0.5,72.1 ± 2.1
CC(N)CC1CC1>>CC1CCCCN1,-21.5 ± 0.5,84.8 ± 2.1
CC(N)CC1CC1>>C.N=CCC1CC1,16.7 ± 0.5,87.0 ± 2.1
CC(N)CC1CC1>>C.N/C=C/C1CC1,18.3 ± 0.5,108.9 ± 0.5
CC(N)CC1CC1>>C=CN.CC1CC1,21.6 ± 0.5,110.3 ± 0.5
O=C(CC(O)CCl)CC(F)(F)F>>C=C(O)CC(F)(F)F.O=CCCl,28.4 ± 0.8,39.7 ± 0.8
O=C(CC(O)CCl)CC(F)(F)F>>O[C@@]1(CC(F)(F)F)C[C@H](CCl)O1,12.5 ± 0.8,54.4 ± 0.8
O=C(CC(O)CCl)CC(F)(F)F>>O/C(=C\C(O)CCl)CC(F)(F)F,6.0 ± 0.8,56.9 ± 0.9
O=C(CC(O)CCl)CC(F)(F)F>>C=C(O)CC(F)(F)F.O/C=C/Cl,37.0 ± 0.8,65.2 ± 0.8
O=C(CC(O)CCl)CC(F)(F)F>>C=C(O)CC(=O)CC(F)(F)F.Cl,15.4 ± 0.8,66.7 ± 0.8
O=C(CC(O)CCl)CC(F)(F)F>>O/C(=C\C(F)(F)F)CC(O)CCl,8.8 ± 0.8,68.9 ± 0.8
O=C(CC(O)CCl)CC(F)(F)F>>O/C(=C/C(O)CCl)CC(F)(F)F,9.8 ± 0.8,69.6 ± 0.8
O=C(CC(O)CCl)CC(F)(F)F>>CC(=O)CC(F)(F)F.O=CCCl,18.1 ± 0.8,92.6 ± 0.9
O=C(CC(O)CCl)CC(F)(F)F>>CCl.O=CCC(=O)CC(F)(F)F,17.9 ± 0.8,96.6 ± 0.8
CC1=C(C=S)NCN1C>>C=[NH+]C(=C\[S-])/C(C)=N/C,16.3 ± 0.6,31.6 ± 0.6
CC1=C(C=S)NCN1C>>C=NC(C=S)/C(C)=N/C,23.5 ± 0.6,78.3 ± 0.6
CC1=C(C=S)NCN1C>>C=C1/C(=C/[S-])NC[NH+]1C,40.0 ± 0.6,78.7 ± 0.7
CC1=C(C=S)NCN1C>>CC12CN1CN/C2=C\S,11.6 ± 0.6,87.1 ± 0.6
CC(=O)CC(=O)CCO>>C=C(O)CC(C)=O.C=O,29.8 ± 0.4,42.4 ± 0.4
CC(=O)CC(=O)CCO>>CC(=O)CC1(O)CCO1,12.5 ± 0.4,54.6 ± 0.4
CC(=O)CC(=O)CCO>>C=CC(=O)CC(C)=O.O,12.9 ± 0.4,56.1 ± 0.4
CC(=O)CC(=O)CCO>>CC(=O)/C=C(/O)CCO,4.9 ± 0.4,61.6 ± 0.4
CC(=O)CC(=O)CCO>>C/C(O)=C/C(=O)CCO,-4.7 ± 0.4,62.0 ± 0.4
CC(=O)CC(=O)CCO>>C=C(O)CC(=O)CCO,11.2 ± 0.4,71.5 ± 0.4
FC1C=CNO1.NC(F)N=C=O>>N[C@@H](F)NC(=O)[C@@H]1C=NO[C@H]1F,-29.6 ± 0.8,29.6 ± 0.9
FC1C=CNO1.NC(F)N=C=O>>N[C@@H](F)/N=C(/O)N1C=C[C@@H](F)O1,-3.2 ± 0.8,41.9 ± 0.8
FC1C=CNO1.NC(F)N=C=O>>N/C(F)=N/C(=O)[C@@H]1C[C@@H](F)ON1,-23.3 ± 0.8,44.1 ± 0.8
FC1C=CNO1.NC(F)N=C=O>>N/C(F)=N/C(=O)[C@@H]1C[C@H](F)ON1,-23.0 ± 0.8,45.6 ± 0.8
CCC(O)CC(=O)CCC(=O)O>>C=C(O)CCC(=O)O.CCC=O,26.6 ± 0.5,42.2 ± 0.5
CCC(O)CC(=O)CCC(=O)O>>CC.O=CCC(=O)CCC(=O)O,18.0 ± 0.5,93.6 ± 0.5
CCC(O)CC(=O)CCC(=O)O>>CCC(=O)CC(CC)OC(=O)O,-1.7 ± 0.5,94.8 ± 0.5
CC(=O)CC(O)P(C)C>>C=C(C)O.CP(C)C=O,28.0 ± 0.6,39.6 ± 0.6
CC(=O)CC(O)P(C)C>>C/C(O)=C\C(O)P(C)C,13.9 ± 0.6,69.6 ± 0.6
CC(=O)CC(O)P(C)C>>CC(=O)CC=P(C)(C)O,-3.2 ± 0.6,71.6 ± 0.7
CC(=O)CC(O)P(C)C>>CC(C)=O.CP(C)C=O,17.0 ± 0.6,92.5 ± 0.7
CC(=O)CC(O)P(C)C>>CC(=O)OC(C)P(C)C,-10.1 ± 0.6,105.2 ± 0.6
COC(O)CC(=O)CCF>>C=C(O)CCF.COC=O,12.7 ± 0.7,39.4 ± 0.7
COC(O)CC(=O)CCF>>CO.O=CCC(=O)CCF,18.0 ± 0.7,48.0 ± 0.7
COC(O)CC(=O)CCF>>C=CC(=O)CC(O)OC.F,12.7 ± 0.7,57.9 ± 0.7
COC(O)CC(=O)CCF>>CO/C=C/C(=O)CCF.O,14.9 ± 0.7,63.2 ± 0.7
COC(O)CC(=O)CCF>>CO/C=C\C(=O)CCF.O,17.9 ± 0.7,66.8 ± 0.7
COC(O)CC(=O)CCF>>COC(O)/C=C(/O)CCF,13.2 ± 0.7,69.5 ± 0.7
C=C[C@@]1(CO)CSNO[C@@H]1C>>C/C=C1/CSNOC1C.C=O,19.9 ± 0.8,48.8 ± 0.8
C=C[C@@]1(CO)CSNO[C@@H]1C>>C=C[C@](C=S)(CO)[C@@H](C)ON,9.6 ± 0.8,55.7 ± 2.1
C=C[C@@]1(CO)CSNO[C@@H]1C>>C[C@H]1OC[C@@]12CSNO[C@@H]2C,4.4 ± 0.8,74.6 ± 0.8
C=C[C@@]1(CO)CSNO[C@@H]1C>>C[C@H]1ONSC[C@]12CCOC2,-8.1 ± 0.8,78.7 ± 0.8
CC1(C)OCCC1(O)S>>CC1(C)OCCC1=S.O,8.4 ± 0.6,38.3 ± 0.6
CC1(C)OCCC1(O)S>>CC1(C)OCCC1=O.S,6.9 ± 0.6,47.0 ± 0.6
CC1(C)OCCC1(O)S>>C=C(C)C(O)(S)CCO,13.0 ± 0.7,65.8 ± 0.6
CC1(C)OCCC1(O)S>>CC1(C)OCC=C1S.O,12.1 ± 0.6,70.4 ± 0.6
CC1(C)OCCC1(O)S>>CCOC(C)(C)C(=O)S,-2.1 ± 0.6,85.2 ± 0.6